Easiest reactions found, calculated (gas phase, no zero-point energy; reactants and products apart; closed-shell steps only; ±0.6 kcal/mol)

reaction, barrier, reaction energy (kcal/mol)
N=C1C(=O)[C@H](Cl)C[C@@H]1N>>N=C=C(O)C(Cl)CC=N,62,35
N=C1C(=O)[C@H](Cl)C[C@@H]1N>>N=C1C[C@@H](Cl)C(=O)[C@H]1N,63,-1
N=C1C(=O)[C@H](Cl)C[C@@H]1N>>Cl.N=C1C(=O)C=CC1N,64,11
N=C1C(=O)[C@H](Cl)C[C@@H]1N>>N[C@]12N[C@H]1C[C@@H](Cl)C2=O,73,13
N=C1C(=O)[C@H](Cl)C[C@@H]1N>>N=C1C(O)=C(Cl)CC1N,82,-2
CSN1COCC1(C)F>>C=C1COCN1SC.F,37,19
CSN1COCC1(C)F>>CSN1COC=C1C.F,40,19
CSN1COCC1(C)F>>C=S.CC1(F)COCN1,60,19
CSN1COCC1(C)F>>C=C(F)COCNSC,79,23
C[BH2-]N(C#[NH+])C[N+](=O)[O-]>>CBN(C=N)C[N+](=O)[O-],18,-49
C[BH2-]N(C#[NH+])C[N+](=O)[O-]>>C=[N+]([BH2-]C)C(=N)ON=O,29,-8
C[BH2-]N(C#[NH+])C[N+](=O)[O-]>>C=[N+]([BH2-]C)C#N.O=NO,32,11
C[BH2-]N(C#[NH+])C[N+](=O)[O-]>>C[BH2-]N(C#[NH+])CON=O,64,-1
CC(P)C#N.CCN1CN1>>CCN1CN1C(=N)C(C)P,57,-10